Isomers by computed energy, kJ/mol (electronic energies, gas phase; best shapes found; ±1.5 kJ/mol)

C[C@H]1CNS[C@@]1(C)CO  0
C/C(CO)=C(\C)CNS  80
C[C@H](CNS)[C@@]1(C)CO1  117

N=C1NC1F  0
FC=C1NN1  120
F[C@H]1[C@@H]2NN12  140
F/C=C1\[N-][NH2+]1  205